Computed reactions and barriers (electronic energies, gas phase; reactants and products apart)

reactant: CS[CH:1]([CH3:2])[S:3]C(C)=[O:4]
product: CC(=[S:3])[OH:4].CS[CH:1]=[CH2:2]
bonds: broken C1-S3, C2-H5; formed O4-H5
barrier: 49.3 ± 0.6 kcal/mol
reaction energy: 25.5 ± 0.6 kcal/mol

reactant: CS[CH:1](C)[S:2]C(C)=[O:3]
product: CS[CH:1](C)[O:3]C(C)=[S:2]
bonds: broken C1-S2; formed C1-O3
barrier: 51.0 ± 0.6 kcal/mol
reaction energy: 10.2 ± 0.6 kcal/mol

reactant: CS[CH:1]([CH3:2])[S:3]C(C)=O
product: CC(=O)[SH:3].CS[CH:1]=[CH2:2]
bonds: broken C1-S3, C2-H4; formed S3-H4
barrier: 55.8 ± 0.6 kcal/mol
reaction energy: 23.6 ± 0.6 kcal/mol

reactant: CSC(C)SC([CH3:1])=[O:2]
product: CSC(C)SC(=[CH2:1])[OH:2]
bonds: broken C1-H3; formed O2-H3
barrier: 71.5 ± 0.6 kcal/mol
reaction energy: 19.9 ± 0.6 kcal/mol


reactant: C/C([O:3][CH2:2][CH3:1])=[CH:4]/O
product: CC(=[O:3])[CH2:4]O.[CH2:1]=[CH2:2]
bonds: broken C1-H5, C2-O3; formed C4-H5
barrier: 44.4 ± 0.3 kcal/mol
reaction energy: 6.9 ± 0.3 kcal/mol

reactant: CCO/[C:1](C)=C\[OH:2]
product: CCO[CH:1](C)C=[O:2]
bonds: broken O2-H3; formed C1-H3
barrier: 72.1 ± 0.3 kcal/mol
reaction energy: -4.1 ± 0.3 kcal/mol

reactant: CC[O:1]/[C:2](=C\O)[CH3:3]
product: CC[OH:1].OC=[C:2]=[CH2:3]
bonds: broken O1-C2, C3-H4; formed O1-H4
barrier: 81.1 ± 0.3 kcal/mol
reaction energy: 35.8 ± 0.3 kcal/mol


reactant: C/[CH:1]=C1\[NH:2][CH2:3][NH:4][S:5]1
product: C[CH:1]1C(=[NH:2])[S:5]1.[CH2:3]=[NH:4]
bonds: broken N2-C3, N4-S5; formed C1-S5
barrier: 54.0 ± 0.5 kcal/mol
reaction energy: 25.3 ± 0.5 kcal/mol

reactant: C(=C1\SNC[NH:2]1)/[CH3:1]
product: C(C1=[N:2]CNS1)=[CH2:1].[H:3][H:4]
bonds: broken C1-H3, N2-H4; formed H3-H4
barrier: 60.8 ± 0.5 kcal/mol
reaction energy: 25.7 ± 0.5 kcal/mol

reactant: C/C=C1/S[NH:3][CH2:2][NH:1]1
product: C/C=C(/S[N:3]=[CH2:2])[NH2:1]
bonds: broken N1-C2, N3-H4; formed N1-H4
barrier: 61.2 ± 0.5 kcal/mol
reaction energy: 7.6 ± 0.5 kcal/mol

reactant: C/[CH:1]=C1/S[NH:4][CH2:3][NH:2]1
product: C[CH2:1]C(S[N:4]=[CH2:3])=[NH:2]
bonds: broken N2-C3, N4-H5; formed C1-H5
barrier: 66.5 ± 0.5 kcal/mol
reaction energy: 1.0 ± 0.5 kcal/mol

reactant: C/C=[C:1]1\[NH:2]CN[S:3]1
product: CC=[C:1]=[N:2]CN[SH:3]
bonds: broken C1-S3, N2-H4; formed S3-H4
barrier: 68.0 ± 0.5 kcal/mol
reaction energy: 22.2 ± 0.5 kcal/mol

reactant: C/[CH:1]=C1/SNC[NH:2]1
product: C[CH2:1]C1=[N:2]CNS1
bonds: broken N2-H3; formed C1-H3
barrier: 73.0 ± 0.5 kcal/mol
reaction energy: -11.9 ± 0.5 kcal/mol


reactant: N/C(=C\P)[S:1][CH:2](N)[OH:3]
product: N/C(=C\P)[SH:1].N[CH:2]=[O:3]
bonds: broken S1-C2, O3-H4; formed S1-H4
barrier: 24.9 ± 0.6 kcal/mol
reaction energy: 0.7 ± 0.6 kcal/mol

reactant: N/C(=C\P)S[CH:1]([NH2:2])[OH:3]
product: N/C(=C\P)S[CH:1]=[O:3].[NH3:2]
bonds: broken C1-N2, O3-H4; formed N2-H4
barrier: 39.0 ± 0.6 kcal/mol
reaction energy: 6.8 ± 0.6 kcal/mol

reactant: N/C(=C\P)S[CH:1]([NH2:2])[OH:3]
product: N/C(=C\P)S[CH:1]=[NH:2].[OH2:3]
bonds: broken C1-O3, N2-H4; formed O3-H4
barrier: 61.6 ± 0.6 kcal/mol
reaction energy: 12.3 ± 0.6 kcal/mol


reactant: C[C@H]1C(=O)C([C@@H:1](N)[F:2])=C1[OH:3]
product: CC1C(=O)C(=[CH:1]N)C1=[O:3].[FH:2]
bonds: broken C1-F2, O3-H4; formed F2-H4
barrier: 11.4 ± 0.7 kcal/mol
reaction energy: -0.1 ± 0.7 kcal/mol

reactant: C[C@H]1C(=O)[C:1]([C@@H](N)F)=C1[OH:2]
product: C[C@H]1C(=O)[C@H:1]([C@@H](N)F)C1=[O:2]
bonds: broken O2-H3; formed C1-H3
barrier: 72.5 ± 0.7 kcal/mol
reaction energy: -2.3 ± 0.7 kcal/mol

reactant: C[C@H:1]1C(=O)C([C@@H](N)F)=[C:2]1[OH:3]
product: C[CH2:1]C(=O)C(C(N)F)=[C:2]=[O:3]
bonds: broken C1-C2, O3-H4; formed C1-H4
barrier: 75.2 ± 0.8 kcal/mol
reaction energy: -6.7 ± 0.7 kcal/mol

reactant: C[C@H]1[C:1](=[O:2])C([C@@H:3](N)F)=[C:4]1O
product: C[C@H]1[C@:1]2([OH:2])/C(=[C:3](/N)F)[C@:4]12O
bonds: broken C3-H5; formed C1-C4, O2-H5
barrier: 82.8 ± 0.7 kcal/mol
reaction energy: 64.2 ± 0.7 kcal/mol


reactant: CO[C:3](F)([OH:4])[Br:5].FC1N[CH:2]=[CH:1]1
product: CO[C:3](F)=[O:4].F[C@H]1N[C@@H:2]([Br:5])[CH2:1]1
bonds: broken C3-Br5, O4-H6; formed C1-H6, C2-Br5
barrier: 10.9 ± 0.8 kcal/mol
reaction energy: -36.8 ± 0.8 kcal/mol

reactant: COC(F)(Br)[OH:3].FC1N[CH:2]=[CH:1]1
product: CO[C@](F)(Br)[O:3][C@H:1]1[C@@H](F)N[CH2:2]1
bonds: broken O3-H4; formed C1-O3, C2-H4
barrier: 54.8 ± 0.8 kcal/mol
reaction energy: -21.7 ± 0.8 kcal/mol